Reactions found by calculation (gas phase, no zero-point energy; reactants and products apart; closed-shell steps only)

reactant: CO/C=N/S.O=C1/C(=[CH:2]\F)[NH:1]1
product: CO/C=N/S.O=C1C([CH2:2]F)=[N:1]1
bonds: broken N1-H3; formed C2-H3
barrier: 16 ± 1 kcal/mol
reaction energy: -14 ± 1 kcal/mol

reactant: CO/[CH:1]=N/[SH:2].O=C1N/[C:3]1=[CH:4]/F
product: CO[C@@H:1](N=[S:2])[C@@H:4](F)[C@H:3]1NC1=O
bonds: broken S2-H5; formed C1-C4, H5-C3
barrier: 21 ± 1 kcal/mol
reaction energy: -16 ± 2 kcal/mol

reactant: CO/[CH:1]=N/[SH:2].O=C1N/[C:3]1=[CH:4]/F
product: CO[C@@H:1](N=[S:2])[C@@:3]1([CH2:4]F)NC1=O
bonds: broken S2-H5; formed C1-C3, H5-C4
barrier: 24 ± 2 kcal/mol
reaction energy: -17 ± 2 kcal/mol

reactant: CO/[CH:1]=[N:2]/S.O=C1/C(=[CH:4]\F)[NH:3]1
product: CO[CH2:1][N:2](S)[CH:4](F)C1=[N:3]C1=O
bonds: broken N3-H5; formed C1-H5, N2-C4
barrier: 31 ± 1 kcal/mol
reaction energy: -25 ± 1 kcal/mol

reactant: CO/C=N/[SH:1].F/[CH:3]=C1/NC1=[O:2]
product: CO/C=N/[S:1][CH:3](F)C1=C([OH:2])N1
bonds: broken S1-H4; formed S1-C3, H4-O2
barrier: 34 ± 1 kcal/mol
reaction energy: 4 ± 1 kcal/mol

* * *

reactant: O=C[C@H]1CO[C@@H:2]([CH3:1])[O:3]1
product: O=CC(CO[CH:2]=[CH2:1])[OH:3]
bonds: broken C1-H4, C2-O3; formed O3-H4
barrier: 67 ± 1 kcal/mol
reaction energy: 13 ± 1 kcal/mol

reactant: C[C@@H]1OC[C@H:1](C=[O:2])O1
product: CC1OC/[C:1](=C\[OH:2])O1
bonds: broken C1-H3; formed O2-H3
barrier: 71 ± 1 kcal/mol
reaction energy: 8 ± 1 kcal/mol

reactant: O=C[C@H]1C[O:3][C@@H:2]([CH3:1])O1
product: O=CC(C[OH:3])O[CH:2]=[CH2:1]
bonds: broken C1-H4, C2-O3; formed O3-H4
barrier: 74 ± 1 kcal/mol
reaction energy: 19 ± 1 kcal/mol

reactant: C[C@@H]1OC[C@H:1]([CH:2]=O)[O:3]1
product: CC(OC[CH:1]=[C:2]=O)[OH:3]
bonds: broken C1-O3, C2-H4; formed O3-H4
barrier: 84 ± 1 kcal/mol
reaction energy: 7 ± 1 kcal/mol

reactant: C[C@@H]1O[CH2:1][C@H:2](C=O)[O:3]1
product: CC(O/[CH:1]=[CH:2]/C=O)[OH:3]
bonds: broken C1-H4, C2-O3; formed O3-H4
barrier: 84 ± 1 kcal/mol
reaction energy: 0 ± 1 kcal/mol

* * *

reactant: N[CH:1]1[NH:2][CH2:3][O:4]1
product: N[CH:1]=[NH:2].[CH2:3]=[O:4]
bonds: broken C1-O4, N2-C3
barrier: 27 ± 1 kcal/mol
reaction energy: 0 ± 1 kcal/mol

reactant: N[CH:1]1[NH:2][CH2:3][O:4]1
product: N[CH:1]=[O:4].[NH:2]=[CH2:3]
bonds: broken C1-N2, C3-O4
barrier: 36 ± 1 kcal/mol
reaction energy: -9 ± 1 kcal/mol